Calculated reactions, lowest barriers found (gas phase, no zero-point energy; relative to the pair in contact; products in contact; machine-learned potential)

{"reactant": "C[O-].N#CCN", "reactions_kcal_mol": [{"product": "CO.N#C[CH-]N", "barrier": 6.1, "reaction_energy": 2.8, "error": 0.4, "type": "hydrogen transfer between molecules"}, {"product": "COCN.[C-]#N", "barrier": 35.3, "reaction_energy": -12.9, "error": 0.5, "type": "substitution at carbon"}]}
{"reactant": "C[O-].N#Cc1ccc(C(F)(F)F)cc1", "reactions_kcal_mol": [{"product": "CO.N#Cc1c[c-]c(C(F)(F)F)cc1", "barrier": 1.6, "reaction_energy": -3.1, "error": 1.0, "type": "hydrogen transfer between molecules"}]}
{"reactant": "CCC#N.C[O-]", "reactions_kcal_mol": [{"product": "CO.C[CH-]C#N", "barrier": 1.4, "reaction_energy": -1.9, "error": 0.4, "type": "hydrogen transfer between molecules"}, {"product": "CCOC.[C-]#N", "barrier": 33.8, "reaction_energy": -5.2, "error": 0.4, "type": "substitution at carbon"}, {"product": "COC.[CH2-]C#N", "barrier": 74.0, "reaction_energy": 15.5, "error": 0.4, "type": "substitution at carbon"}]}
{"reactant": "CS(=O)C#N.C[O-]", "reactions_kcal_mol": [{"product": "C=S([O-])C#N.CO", "barrier": 5.9, "reaction_energy": -7.3, "error": 0.5, "type": "hydrogen transfer between molecules"}]}
{"reactant": "C=[O+]C.N#Cc1ccc(C(F)(F)F)cc1", "reactions_kcal_mol": [{"product": "C=O.C[N+]#Cc1ccc(C(F)(F)F)cc1", "barrier": 10.2, "reaction_energy": -17.4, "error": 1.1, "type": "substitution at carbon"}, {"product": "COCF.N#Cc1ccc([C+](F)F)cc1", "barrier": 19.7, "reaction_energy": 13.3, "error": 1.1, "type": "halogen transfer"}, {"product": "C=O.CF.N#Cc1ccc([C+](F)F)cc1", "barrier": 60.1, "reaction_energy": 25.2, "error": 1.1, "type": "loss of fluoromethane"}]}
{"reactant": "C=[O+]C.COC(=O)C#N", "reactions_kcal_mol": [{"product": "COC[N+]#CC(=O)OC", "barrier": 0.3, "reaction_energy": -2.0, "error": 0.6, "type": "addition"}, {"product": "C=O.C[O+](C)C(=O)C#N", "barrier": 37.8, "reaction_energy": 30.1, "error": 0.7, "type": "substitution at carbon"}, {"product": "C=O.CO/C(C#N)=[O+]\\C", "barrier": 54.9, "reaction_energy": 7.1, "error": 0.7, "type": "substitution at carbon"}, {"product": "C=[O+]CC(O)(C#N)OC", "barrier": 66.7, "reaction_energy": 17.4, "error": 0.7, "type": "addition"}]}
{"reactant": "C#N.C=[O+]C", "reactions_kcal_mol": [{"product": "C#[N+]COC", "barrier": 1.4, "reaction_energy": 0.5, "error": 0.3, "type": "addition"}, {"product": "C#[N+]C.C=O", "barrier": 53.1, "reaction_energy": -8.0, "error": 0.4, "type": "substitution at carbon"}]}
{"reactant": "C=[O+]C.N#CC#N", "reactions_kcal_mol": [{"product": "C=[O+]C/N=C/C#N", "barrier": 26.9, "reaction_energy": 3.4, "error": 0.5, "type": "addition"}, {"product": "C=O.C[N+]#CC#N", "barrier": 53.7, "reaction_energy": 0.5, "error": 0.6, "type": "substitution at carbon"}, {"product": "C/[O+]=C/N=C=C=N", "barrier": 91.5, "reaction_energy": 16.4, "error": 0.6, "type": "addition"}]}